Isomers by computed energy, kJ/mol (gas phase, electronic energies; best shapes found; ±3 kJ/mol)

COCC(CN)c1ccco1  0
COC/C(=C/C=C\C=O)CN  70
COC[C@H]1CN[C@]12C=CCO2  91
COC[C@H]1CN[C@@]12C=CCO2  95
COC[C@H]1CN[C@H]2CC=C1O2  145
COC[C@H]1CN[C@@H]2CC=C1O2  151

OC1(CBr)CCOC1  0
OCC1(Br)CCOC1  10
COCCC(=O)CBr  33
C=CC(O)(CO)CBr  36
CCOCC(=O)CBr  36